Isomers by computed energy, kJ/mol (electronic energies, gas phase; best shapes found; machine-learned potential, ±3 kJ/mol)

isomer,energy
C=C1C(=O)[C@@H](Br)N[C@@H]1N,0
C=C(C=N)C(=O)C(N)Br,36
C=C(C=N)/C(O)=C(/N)Br,78